Isomers, calculated energies in kcal/mol (electronic energies, gas phase; best shapes found; ±0.6 kcal/mol)

isomer,energy
CC(=O)[C@@H]1CC(=S)S[C@H]1C,0.0
C=C1[C@H](C)SC(=S)O[C@@H]1C,20.9
C[C@@H]1SC(=S)O[C@]2(C)C[C@H]12,27.6
C=C1C[C@@H]1[C@H](C)SC(=O)S,40.1
CC(=S)[C@H]1C[C@@]1(C)OC=S,42.2
C=C[C@H]1C[C@@]1(C)OC(=S)S,44.0
C=C1C[C@@H]1[C@H](C)SC(O)=S,46.4
CC1=C[C@@H]1[C@H](C)SC(=O)S,50.6

isomer,energy
BC(O)/C(C)=N\OC,0.0
CO/[NH+]=C(C)/[BH-]=C/O,3.6
BC(O)C(=C)NOC,12.1

isomer,energy
C=C(CC=O)OCN,0.0
C=C(OCN)C1CO1,22.0
C=C(O[C]N)C(C)O,22.3
C=[O+][CH-]C(=C)OCN,67.2

isomer,energy
C/C=C(\O)C1=NCC1,0.0
CC/C(O)=C1/CC=N1,10.0
C=CN=C=C(O)CC,19.4
CCC(O)C1=CC=N1,46.4